Loss of ethylene, calculated (gas phase, electronic energies; products apart; closed-shell steps only; from a machine-learned potential)

barrier, reaction energy in kJ/mol
CCN=C=C=NC=S | C=C.N#C/C=N\C=S | 120 ± 3 | -72 ± 2
CC[C@@H](OC)[C@](C)(N)CN | C=C.COCC(C)(N)CN | 366 ± 9 | +107 ± 3
CCC1(O)C=CCC1 | C=C.OC1=CCCC1 | 269 ± 1 | +107 ± 1
CCO/C(=C(/F)Cl)N(N)CN | C=C.NCN(N)C(=O)C(F)Cl | 169 ± 3 | -47 ± 3
CCC[C@@H](C)[C@@H](N)CS | C=C.CC(C)C(N)CS | 403 ± 9 | +100 ± 3
CCOPN(C)N | C=C.CN(N)PO | 288 ± 2 | +73 ± 2